Calculated reaction energies (gas phase, electronic energies; reactants and products apart; ±2 kJ/mol)

From CSC(=O)CC(N)=O.Cl
* CSC(=O)CC(N)(O)Cl, ΔE = 19 kJ/mol  (addition)
* CSC(O)(Cl)CC(N)=O, ΔE = 0 kJ/mol  (addition)
* CS.NC(=O)CC(=O)Cl, ΔE = 48 kJ/mol


From CSC(=O)CCl.Cl
* CSC(O)(Cl)CCl, ΔE = 5 kJ/mol  (addition)
* CS.O=C(Cl)CCl, ΔE = 38 kJ/mol


From CSC(=O)CN.Cl
* CSC(O)(Cl)CN, ΔE = 2 kJ/mol  (addition)
* CS.NCC(=O)Cl, ΔE = 28 kJ/mol
* CSC(=O)CCl.N, ΔE = 0 kJ/mol


From CSC(=O)CCCl.Cl
* CSC(O)(Cl)CCCl, ΔE = 12 kJ/mol  (addition)
* CS.O=C(Cl)CCCl, ΔE = 34 kJ/mol
* CCCl.CSC(=O)Cl, ΔE = 14 kJ/mol